Calculated barriers (gas phase, electronic energies; relative to separate molecules; from a machine-learned potential, ±0.7 kcal/mol)

product, barrier (kcal/mol)

From C=COC.CCCBr
CCCCC(Br)OC	44
CC[C@@H](Br)[C@@H](C)OC	86  (addition)
C=CC(Br)CC.CO	90

From CC(=O)OCC(Br)N(C)C
Br.CC(=O)O/C=C/N(C)C	28  (loss of hydrogen bromide)
CC(=O)OC(CBr)N(C)C	32
C=C(Br)N(C)C.CC(=O)O	76  (loss of acetic acid)
C=C=O.CN(C)C(Br)CO	76  (loss of ketene)
C=C(O)OCC(Br)N(C)C	83  ([1,3] hydrogen shift)
CC(=O)CN(C)C(Br)CO	92

From CCBr.O=P(O)(O)O
Br.CCOP(=O)(O)O	46
CC(Br)P(O)(O)(O)O	59  (addition)
OP(O)(O)(O)CCBr	64  (addition)